Easiest reactions found, calculated (gas phase, electronic energies; products apart; machine-learned potential)

# NCOS/N=C\C(=O)N=O
- C=N.O=NC(=O)/C=N\SO: barrier 43 ± 2 kcal/mol, reaction energy +20 ± 2 kcal/mol
# N[C@H]1S[C@]12[SiH2]CNC2=S
- [NH2+]=CC1([S-])[SiH2]CNC1=S: barrier 20 ± 1 kcal/mol, reaction energy +8 ± 1 kcal/mol  (ring opening)
- N=CSC1=C(S)NC[SiH2]1: barrier 35 ± 1 kcal/mol, reaction energy +7 ± 1 kcal/mol
- N[C@H]1S[C@]12[SiH2]CN=C2S: barrier 37 ± 1 kcal/mol, reaction energy +10 ± 1 kcal/mol  ([1,3] hydrogen shift)
- [NH2+]=CC1(S)[SiH-]CNC1=S: barrier 40 ± 1 kcal/mol, reaction energy +28 ± 1 kcal/mol
- N/C(S)=C1/[SiH2]CNC1=S: barrier 51 ± 2 kcal/mol, reaction energy -14 ± 1 kcal/mol
# C[C@H](O)[C@@]1(CO)C=CC1
- C=C/C=C(\CO)C(C)O: barrier 36 ± 1 kcal/mol, reaction energy -9 ± 1 kcal/mol  (ring opening)
- C=O.CC(O)C1=CCC1: barrier 50 ± 1 kcal/mol, reaction energy +20 ± 1 kcal/mol  (loss of formaldehyde)
- C=CO.OCC1=CCC1: barrier 65 ± 1 kcal/mol, reaction energy +25 ± 1 kcal/mol
- C[C@H](O)[C@]12CC[C@H]1OC2: barrier 71 ± 1 kcal/mol, reaction energy +6 ± 1 kcal/mol
- C[C@@H]1O[C@@H]2C[C@@]1(CO)C2: barrier 73 ± 1 kcal/mol, reaction energy -5 ± 1 kcal/mol
- C[C@H](O)[C@@]12CO[C@@H](C1)C2: barrier 73 ± 1 kcal/mol, reaction energy -4 ± 1 kcal/mol
- C.O=CC1(CO)C=CC1: barrier 94 ± 1 kcal/mol, reaction energy +13 ± 1 kcal/mol  (loss of methane)
- C=O.C[C@H](O)[C@H]1C=CC1: barrier 94 ± 1 kcal/mol, reaction energy +21 ± 1 kcal/mol  (loss of formaldehyde)